Addition, calculated (electronic energies, gas phase; relative to separate molecules; closed-shell steps only)

(barrier; kcal/mol)
FC1C2=CNN21.OC=C=C=CF | O=CC(=C=CF)[C@@H]1NN2[C@H]1[C@@H]2F | -4.5 ± 0.8
BO.C=CC(=O)CF | C=CC(CF)OBO | 10.7 ± 0.6
C=C1NCPS1.CC1(Br)NC1=S | C[C@@]1(Br)N[C@@]1(S)CC1=NCPS1 | 15.0 ± 0.9
C=CC(C)=O.Cl | C=CC(C)(O)Cl | 22.9 ± 0.4
CC#C/N=C/P.FC1=CN=[PH]=C1F | CC=C=NC(P)P1=NC=C(F)C=1F | 24.7 ± 0.9
BO.CC(=O)/C=C\F | BOC(F)/C=C(/C)O | 25.0 ± 0.6
C#CCC(=O)C=C.C=CO | C#CCC(=O)C(C)CC=O | 25.8 ± 0.4
C=CC(=O)CC(=O)OC.C=P | C=CC(=O)/C=C(/OC)OPC | 26.6 ± 0.8
CC(=O)/C=C/CO.c1cc[nH]c1 | C/C(O)=C/C(CO)n1cccc1 | 26.6 ± 0.8
Br.C=CC(=O)CSC | CSC/C(O)=C\CBr | 29.4 ± 0.6
CC(=O)/C=C\CCO.NN | CC(O)(/C=C\CCO)NN | 32.5 ± 0.7
C/C=C1/SC1F.C=C(Cl)C(C)O | CC[C@@]1(C/C(Cl)=C(\C)O)S[C@@H]1F | 32.9 ± 0.8
C=P.CC(=O)/C=C\CF | C=C(/C=C\CF)OCP | 37.4 ± 0.6
C=CC(=O)CB(O)O.N | C=CC(N)(O)CB(O)O | 39.9 ± 0.6
C=CC(=O)CCCl.Cl | O=C(CCCl)CCCl | 41.5 ± 0.6
C=CC(=O)COc1ccccc1.[SiH4] | CC([SiH3])C(=O)COc1ccccc1 | 43.0 ± 0.9
C=CC(C)=O.C=CC=C | C=C=CCC(C)C(C)=O | 43.3 ± 0.4
C=CC(=O)CCl.c1ccoc1 | C=C/C(=C\Cl)OC1C=COC1 | 43.4 ± 0.8
C=CCC(=O)C=C.CS | C=CC(=O)CCCSC | 52.2 ± 0.7
CC(=O)/C=C/C1CO1.CC(=O)O | CC(=O)C[C@@H](OC(C)=O)[C@@H]1CO1 | 52.5 ± 0.5
C1=CCC=C1.CC(=O)/C=C/B(O)O | O=C(/C=C/B(O)O)CC1C=CCC1 | 52.5 ± 0.9
C=CC(=O)CS.CO | OCC/C=C(\O)CS | 53.7 ± 0.6
C=CC(=O)CN.CO | NC/C(O)=C/CCO | 56.1 ± 0.6
C=CC(=O)CC(C)=O.CN(C)C | CC(=O)C/C(O)=C/CCN(C)C | 57.1 ± 0.8
C=CC(=O)C[Si](C)(C)C.[SiH4] | C=CC(O)([SiH3])C[Si](C)(C)C | 57.4 ± 2.1